Partners for FC(F)(F)OC1CO1: lowest calculated barriers found (gas phase, no zero-point energy; reactants and products apart; machine-learned potential, ±0.7 kcal/mol)

barrier and reaction energy in kcal/mol
methylborane → CBOC(F)(F)F.CC=O   23.1   -73.2
hydrogen bromide → OCC(Br)OC(F)(F)F   27.9   -29.3
hydroxyborane → CC(OBO)OC(F)(F)F   38.0   -82.7
hydrogen fluoride → OCC(F)OC(F)(F)F   38.7   -27.8
methylamine → CNC(CO)OC(F)(F)F   46.7   -37.0
methanethiol → C[SH+]CC([O-])OC(F)(F)F   47.2   10.6
cyclopentadiene → FC(F)(F)O[C@H]1O[C@H]1[C@H]1C=CCC1   50.2   -22.9
hydrogen cyanide → N#CC(CO)OC(F)(F)F   51.6   -32.1
1-methoxybutadiene → C/C=C\[C@H](OC)[C@]1(OC(F)(F)F)CO1   52.5   -18.6
isoprene → C=C/C(C)=C\CC(O)OC(F)(F)F   53.5   -43.1